Computed reactant, transition state and product (gas phase, electronic energies; ±1.3 kcal/mol)

C=C1C[C@H]([C@H](O)F)N1 → C[C@@]12C[C@@H](N1)[C@@H](F)O2

16
reactant, positions in Å
C 1.44 -1.85 0.72
C 0.89 -0.65 0.61
C -0.25 0.09 1.30
C -0.16 1.09 0.12
C -1.24 0.93 -0.92
O -1.53 -0.37 -1.26
F -0.80 1.61 -2.05
N 1.11 0.44 -0.25
H 1.11 -2.53 1.48
H 2.24 -2.16 0.06
H -1.19 -0.46 1.38
H 0.02 0.52 2.25
H -0.05 2.14 0.36
H -2.18 1.40 -0.62
H -0.71 -0.88 -1.30
H 1.44 0.36 -1.20

16
transition state, 40.9 kcal/mol above the reactant
C 0.88 -1.83 0.21
C 0.81 -0.48 0.60
C -0.23 0.24 1.41
C -0.17 1.23 0.21
C -1.12 0.75 -0.92
O -1.17 -0.56 -1.03
F -0.51 1.38 -2.07
N 1.15 0.59 -0.10
H 0.62 -2.57 0.95
H 1.67 -2.11 -0.49
H -1.16 -0.29 1.56
H 0.17 0.66 2.33
H -0.14 2.30 0.37
H -2.10 1.25 -0.85
H -0.13 -1.46 -0.46
H 1.55 0.57 -1.03

16
product, -3.8 kcal/mol relative to the reactant
C 0.77 -1.94 0.18
C 0.24 -0.54 0.13
C -0.53 0.21 1.23
C -0.12 1.37 0.29
C -0.91 0.99 -0.96
O -0.67 -0.38 -1.01
F -0.38 1.61 -2.08
N 1.14 0.61 0.07
H 1.41 -2.06 1.05
H 1.33 -2.15 -0.72
H -1.58 -0.03 1.34
H -0.00 0.26 2.17
H -0.07 2.41 0.57
H -1.98 1.21 -0.96
H -0.06 -2.64 0.25
H 1.54 0.75 -0.86

Changing bonds at start, saddle and product (Å; atoms numbered as listed): O6–H15 0.96, 1.48, 2.66; C1–H15 3.11, 1.27, 1.09; C2–O6 3.07, 2.56, 1.47


S=C=C(N=S)C1CO1 → O=CCSN=C=C=S

11
reactant, positions in Å
S -1.22 2.63 1.67
C -0.33 1.69 0.85
C 0.45 0.86 0.13
N 1.79 1.12 0.16
S 2.76 0.12 -0.63
C -0.20 -0.26 -0.61
C -0.65 -1.46 0.10
O -1.58 -0.45 -0.32
H 0.08 -0.34 -1.66
H -0.71 -2.39 -0.45
H -0.50 -1.52 1.17

11
transition state, 27.9 kcal/mol above the reactant
S -1.34 3.14 1.12
C -0.42 2.01 0.68
C 0.24 0.92 0.24
N 1.58 0.80 0.39
S 2.25 -0.56 -0.17
C -0.54 -0.21 -0.46
C 0.10 -1.46 -0.09
O -1.68 -0.71 0.06
H -0.54 0.01 -1.54
H 0.05 -2.29 -0.78
H 0.19 -1.67 0.96

11
product, -18.0 kcal/mol relative to the reactant
S -1.55 2.68 1.62
C -0.25 2.01 1.05
C 0.77 1.41 0.57
N 1.83 0.93 0.10
S 1.89 -0.67 -0.40
C -0.85 -0.63 -0.85
C 0.25 -1.31 -0.05
O -1.99 -0.61 -0.48
H -0.54 -0.19 -1.81
H 0.30 -2.36 -0.35
H 0.03 -1.26 1.01

Changing bonds at start, saddle and product (Å; atoms numbered as listed): C3–C6 1.49, 1.54, 2.97; C7–O8 1.43, 1.94, 2.39; S5–C7 3.83, 2.33, 1.80